Calculated reaction path (electronic energies, gas phase; machine-learned potential, ±1.7 kJ/mol)

CC[C@H]1[C@@H]2[C@H](CC(C)=O)[C@H]12 → C=C(O)C[C@H]1[C@H]2[C@H](CC)[C@@H]12 ([1,3] hydrogen shift)

24
reactant, positions in Å
C 1.129 0.760 0.136
C 0.852 -0.658 0.530
C 0.529 -0.202 -0.856
C -0.153 1.094 -0.553
C 2.026 -1.581 0.737
C 2.575 -1.493 2.155
C -1.476 1.164 0.189
C -2.626 0.575 -0.600
C -2.777 1.022 -2.032
O -3.385 -0.227 -0.104
H 2.083 1.250 0.053
H 0.023 -0.846 1.206
H 0.979 -0.523 -1.779
H -0.051 1.835 -1.340
H 2.807 -1.336 0.013
H 1.712 -2.606 0.528
H 2.932 -0.487 2.371
H 3.402 -2.187 2.304
H 1.801 -1.735 2.882
H -1.433 0.645 1.142
H -1.708 2.213 0.394
H -1.976 0.582 -2.628
H -3.736 0.693 -2.420
H -2.685 2.105 -2.114

24
transition state, 286 kJ/mol above the reactant
C 1.155 0.691 0.171
C 0.908 -0.743 0.513
C 0.580 -0.249 -0.858
C -0.119 1.029 -0.525
C 2.106 -1.640 0.695
C 2.681 -1.539 2.103
C -1.450 1.072 0.193
C -2.612 0.922 -0.729
C -2.735 1.166 -2.123
O -3.738 0.493 -0.284
H 2.102 1.199 0.109
H 0.085 -0.973 1.186
H 1.039 -0.535 -1.789
H -0.024 1.798 -1.285
H 2.867 -1.369 -0.041
H 1.817 -2.672 0.487
H 3.010 -0.523 2.315
H 3.533 -2.206 2.231
H 1.931 -1.808 2.846
H -1.515 0.324 0.980
H -1.572 2.049 0.673
H -1.885 1.126 -2.790
H -3.906 0.451 -1.548
H -3.410 1.999 -2.315

24
product, 46 kJ/mol relative to the reactant
C 1.153 0.801 0.227
C 0.930 -0.670 0.392
C 0.635 -0.023 -0.922
C -0.116 1.185 -0.465
C 2.139 -1.563 0.505
C 2.687 -1.603 1.926
C -1.461 1.121 0.217
C -2.620 0.951 -0.714
C -2.554 0.719 -2.025
O -3.798 1.062 -0.027
H 2.087 1.334 0.258
H 0.091 -0.992 1.004
H 1.132 -0.189 -1.862
H -0.016 2.039 -1.129
H 2.909 -1.211 -0.185
H 1.867 -2.571 0.187
H 3.023 -0.616 2.240
H 3.527 -2.292 2.008
H 1.918 -1.930 2.626
H -1.493 0.312 0.947
H -1.623 2.041 0.785
H -1.600 0.622 -2.514
H -4.524 0.926 -0.642
H -3.449 0.607 -2.621

Bond lengths, start to saddle to product (Å; atoms in order): C9-H23 1.09, 1.49, 2.42; O10-H23 2.52, 1.28, 0.96


C[C@H](N)[C@](C)([SiH3])N=O → C/C([SiH3])=N\O.CC=N

20
reactant, positions in Å
C -1.070 1.302 -0.975
C 0.340 0.900 -0.573
N 1.133 0.731 -1.783
C 0.365 -0.333 0.375
C -0.141 -1.626 -0.240
Si -0.567 0.049 1.998
N 1.770 -0.411 0.829
O 2.268 -1.514 0.793
H -1.695 1.521 -0.110
H -1.554 0.510 -1.548
H -1.022 2.189 -1.601
H 0.794 1.722 -0.015
H 0.755 -0.005 -2.366
H 2.091 0.489 -1.567
H -1.178 -1.520 -0.549
H 0.462 -1.909 -1.103
H -0.078 -2.449 0.472
H -0.102 -0.879 3.043
H -2.005 -0.165 1.751
H -0.330 1.447 2.405

20
transition state, 130 kJ/mol above the reactant
C -0.907 0.888 -1.584
C 0.373 1.315 -0.972
N 1.520 0.958 -1.474
C 0.235 -0.730 0.842
C -0.589 -1.750 0.101
Si -0.405 0.168 2.333
N 1.527 -0.567 0.615
O 2.016 -1.188 -0.429
H -1.684 0.788 -0.831
H -0.793 -0.048 -2.125
H -1.218 1.660 -2.291
H 0.379 2.115 -0.242
H 1.650 -0.053 -1.704
H 2.337 1.285 -0.976
H -1.648 -1.496 0.115
H -0.244 -1.868 -0.924
H -0.475 -2.724 0.582
H -0.584 -0.712 3.508
H -1.745 0.721 2.008
H 0.493 1.284 2.683

20
product, -32 kJ/mol relative to the reactant
C 0.255 2.575 -1.188
C 1.740 2.469 -1.182
N 2.337 1.344 -1.204
C -0.699 -1.475 0.701
C -0.777 -2.848 0.098
Si -1.775 -0.930 2.122
N 0.112 -0.571 0.276
O 0.889 -1.016 -0.785
H -0.078 3.169 -0.338
H -0.200 1.592 -1.139
H -0.071 3.092 -2.092
H 2.299 3.407 -1.160
H 1.446 -0.232 -0.984
H 3.346 1.459 -1.197
H -1.482 -3.477 0.639
H -1.088 -2.781 -0.944
H 0.206 -3.317 0.105
H -1.543 -1.816 3.283
H -3.197 -1.063 1.743
H -1.480 0.467 2.483

Changing bonds at start, saddle and product (Å; atoms numbered as listed): C2-C4 1.56, 2.74, 5.00; N3-H13 1.01, 1.05, 1.82; O8-H13 3.81, 1.75, 0.98


OC[C@H]1[C@@H]2[C@@H](C3CC3)[C@H]12 → OCC1C=C(C2CC2)C1

21
reactant, positions in Å
C -0.367 0.835 0.097
C 0.906 1.453 -0.373
C 0.509 0.101 -0.870
C 0.148 -0.525 0.439
C 0.821 2.603 -1.328
O 0.577 3.787 -0.577
C -0.803 -1.670 0.442
C -1.133 -2.343 1.744
C -0.284 -3.052 0.725
H -1.379 1.174 -0.035
H 1.732 1.514 0.334
H 0.274 -0.223 -1.869
H 0.932 -0.590 1.194
H 1.756 2.691 -1.886
H 0.010 2.422 -2.041
H 0.661 4.538 -1.164
H -1.605 -1.594 -0.280
H -2.143 -2.692 1.894
H -0.643 -1.968 2.629
H 0.772 -3.148 0.931
H -0.722 -3.878 0.186

21
transition state, 259 kJ/mol above the reactant
C -0.152 1.059 0.729
C 1.070 1.402 -0.099
C 1.117 -0.040 -0.597
C 0.001 -0.381 0.223
C 0.685 2.283 -1.268
O 0.483 3.600 -0.779
C -0.965 -1.501 0.154
C -1.312 -2.275 1.396
C -0.471 -2.910 0.324
H -0.382 1.364 1.746
H 1.933 1.815 0.420
H 1.325 -0.375 -1.604
H 0.489 -0.244 1.274
H 1.492 2.267 -2.008
H -0.226 1.886 -1.728
H 0.192 4.151 -1.507
H -1.767 -1.348 -0.554
H -2.331 -2.612 1.512
H -0.821 -1.988 2.315
H 0.581 -3.039 0.523
H -0.922 -3.680 -0.283

21
product, -82 kJ/mol relative to the reactant
C -0.472 1.011 0.689
C 0.920 1.319 0.054
C 0.901 -0.122 -0.416
C -0.299 -0.387 0.128
C 0.916 2.365 -1.028
O 0.739 3.633 -0.408
C -1.135 -1.586 0.251
C -0.725 -2.648 1.249
C -0.604 -2.909 -0.222
H -1.292 1.594 0.271
H 1.690 1.559 0.790
H 1.613 -0.716 -0.974
H -0.506 1.073 1.777
H 1.860 2.336 -1.582
H 0.100 2.157 -1.729
H 0.747 4.309 -1.086
H -2.200 -1.425 0.158
H -1.504 -3.155 1.796
H 0.186 -2.465 1.800
H 0.387 -2.911 -0.651
H -1.300 -3.598 -0.674

Bond lengths, start to saddle to product (Å; atoms in order): C1-C3 1.50, 2.14, 2.10; C4-H13 1.09, 1.17, 2.21; C1-H13 2.22, 1.55, 1.09